Computed reactant, transition state and product (electronic energies, gas phase; from a machine-learned potential, ±0.6 kcal/mol)

NCCO/N=C1\CN1 → C=N.[C-]#[N+]OCCN (retro-[2+1] cycloaddition)

Reactant (Å):
N -2.28 -0.93 -1.14
C -1.73 0.31 -1.69
C -0.23 0.30 -1.56
O 0.06 0.31 -0.17
N 1.47 0.27 -0.02
C 1.77 0.23 1.20
C 1.51 0.10 2.62
N 2.90 0.20 2.01
H -3.29 -0.92 -1.20
H -2.05 -0.99 -0.15
H -2.11 1.22 -1.21
H -1.98 0.36 -2.75
H 0.21 1.18 -2.04
H 0.19 -0.60 -2.01
H 1.17 -0.87 2.98
H 1.24 0.96 3.21
H 3.39 -0.69 1.98

Transition state (Å), 51.4 kcal/mol above it:
N -2.48 -1.02 -1.46
C -1.82 0.21 -1.89
C -0.42 0.26 -1.35
O -0.55 0.40 0.07
N 0.68 0.29 0.65
C 0.88 0.48 1.84
C 2.46 0.18 2.75
N 3.34 0.29 1.76
H -3.41 -1.08 -1.85
H -2.58 -1.02 -0.46
H -2.35 1.13 -1.60
H -1.76 0.21 -2.98
H 0.13 1.12 -1.74
H 0.12 -0.66 -1.57
H 2.18 -0.78 3.18
H 2.42 1.00 3.45
H 3.38 -0.60 1.26

Product (Å), at 20.3 kcal/mol:
N -3.08 -1.01 -1.47
C -2.35 0.21 -1.76
C -1.07 0.25 -0.96
O -1.48 0.39 0.43
N -0.42 0.32 1.21
C 0.49 0.27 1.95
C 4.00 0.26 2.18
N 5.14 0.17 1.61
H -3.88 -1.10 -2.07
H -3.42 -1.00 -0.51
H -2.91 1.13 -1.56
H -2.07 0.21 -2.81
H -0.46 1.11 -1.22
H -0.51 -0.67 -1.06
H 3.27 -0.54 2.25
H 3.72 1.21 2.62
H 5.26 -0.77 1.24

Changing bonds at start, saddle and product (Å; atoms numbered as listed): C6–C7 1.44, 1.84, 3.52; C6–N8 1.39, 2.46, 4.66


CN/C=C(/C)C1(O)CS1 → C/[NH+]=C/C(C)=C(/O)C[S-] (ring opening)

Reactant (Å):
C -1.97 -1.71 1.46
N -1.26 -1.02 0.40
C 0.05 -0.66 0.66
C 0.80 0.28 0.05
C 2.22 0.48 0.50
C 0.35 1.10 -1.11
O 1.28 2.00 -1.58
C -0.50 0.57 -2.18
S -1.43 1.75 -1.16
H -2.93 -2.05 1.09
H -1.40 -2.59 1.76
H -2.13 -1.10 2.35
H -1.79 -0.27 -0.02
H 0.52 -1.24 1.44
H 2.93 0.35 -0.32
H 2.39 1.48 0.92
H 2.47 -0.24 1.28
H 1.55 2.57 -0.86
H -0.82 -0.46 -2.10
H -0.26 0.92 -3.18

Transition state (Å), 3.5 kcal/mol above it:
C -2.03 -1.65 1.38
N -1.25 -0.77 0.55
C 0.08 -0.67 0.66
C 0.91 0.19 -0.03
C 2.32 0.38 0.47
C 0.48 0.96 -1.15
O 1.33 1.87 -1.66
C -0.67 0.71 -2.01
S -1.68 1.84 -0.98
H -2.47 -2.45 0.80
H -1.40 -2.08 2.16
H -2.83 -1.09 1.86
H -1.72 0.03 0.08
H 0.53 -1.30 1.42
H 3.05 0.28 -0.33
H 2.46 1.36 0.94
H 2.55 -0.36 1.23
H 1.96 2.14 -0.98
H -1.02 -0.32 -1.99
H -0.52 1.07 -3.02

Product (Å), at 3.2 kcal/mol:
C -2.04 -1.58 1.38
N -1.22 -0.72 0.56
C 0.08 -0.67 0.67
C 0.94 0.18 -0.05
C 2.34 0.38 0.49
C 0.54 0.89 -1.17
O 1.36 1.80 -1.71
C -0.70 0.72 -1.94
S -1.90 1.72 -0.98
H -2.50 -2.36 0.77
H -1.45 -2.04 2.16
H -2.84 -0.99 1.83
H -1.70 0.11 0.06
H 0.53 -1.32 1.42
H 3.09 0.29 -0.29
H 2.46 1.35 0.98
H 2.57 -0.38 1.24
H 2.08 2.00 -1.10
H -1.00 -0.33 -1.97
H -0.57 1.10 -2.95

Bond lengths, start to saddle to product (Å; atoms in order): C6–S9 1.89, 2.34, 2.58


CN(S)C(O)C=C=O → CN(S)C(=O)/C=C/O ([1,3] shift of a group)

Reactant (Å):
C -0.02 1.44 0.70
N 0.28 0.04 1.01
S -0.76 -0.71 2.10
C 0.76 -0.78 -0.09
O 1.98 -0.28 -0.57
C -0.15 -0.86 -1.29
C -1.40 -0.48 -1.28
O -2.51 -0.13 -1.27
H -1.00 1.57 0.23
H 0.00 2.01 1.62
H 0.75 1.81 0.03
H -1.90 -0.78 1.39
H 0.89 -1.78 0.34
H 2.59 -0.28 0.18
H 0.23 -1.29 -2.21

Transition state (Å), 24.9 kcal/mol above it:
C -0.29 1.45 0.59
N -0.43 -0.01 0.60
S -1.25 -0.61 2.01
C 1.14 -0.83 -0.28
O 2.31 -0.21 -0.50
C 0.18 -0.86 -1.34
C -1.01 -0.53 -0.72
O -2.21 -0.52 -0.92
H -1.27 1.92 0.50
H 0.18 1.78 1.52
H 0.33 1.73 -0.26
H -2.43 -0.75 1.36
H 1.17 -1.56 0.53
H 2.94 -0.45 0.19
H 0.40 -1.02 -2.38

Product (Å), at -14.1 kcal/mol:
C -0.44 1.28 0.99
N -0.86 -0.12 0.88
S -2.07 -0.59 1.97
C 1.57 -0.56 -0.68
O 2.67 -0.57 -1.47
C 0.34 -0.61 -1.21
C -0.87 -0.75 -0.38
O -1.79 -1.45 -0.74
H -1.29 1.95 0.82
H -0.05 1.46 1.99
H 0.33 1.50 0.26
H -3.16 -0.20 1.27
H 1.73 -0.54 0.39
H 3.45 -0.57 -0.92
H 0.20 -0.70 -2.28

Bond lengths, start to saddle to product (Å; atoms in order): N2–C4 1.45, 1.98, 2.92; N2–C7 2.90, 1.53, 1.40